Calculated reactions and barriers (electronic energies, gas phase; products apart; ±2 kJ/mol)

F[C:1](Cl)(/N=C1/C[NH:3]1)[Cl:2] → F/[C:1](Cl)=N\C1=[N:3]C1.[ClH:2] (loss of hydrogen chloride): broken C1-Cl2, N3-H4; formed Cl2-H4; ΔE +58 kJ/mol; Ea = 111 kJ/mol

Cl[C:2](Cl)(/N=C1/C[NH:3]1)[F:1] → Cl[C:2](Cl)=NC1=[N:3]C1.[FH:1] (loss of hydrogen fluoride): broken F1-C2, N3-H4; formed F1-H4; ΔE +52 kJ/mol; Ea = 163 kJ/mol

FC(Cl)(Cl)/N=[C:1]1/[CH2:2][NH:3]1 → FC(Cl)(Cl)N=[C:1]=[N:3][CH3:2] (rearrangement): broken C1-C2, N3-H4; formed C2-H4; ΔE -93 kJ/mol; Ea = 198 kJ/mol

Cl/C=C1\C[NH:1][CH2:2][O:3]1 → Cl/C=C(\C[N:1]=[CH2:2])[OH:3] (rearrangement): broken N1-H4, C2-O3; formed O3-H4; ΔE +31 kJ/mol; Ea = 186 kJ/mol

Cl/[CH:1]=C1\C[NH:2][CH2:3][O:4]1 → Cl[CH2:1]C(C[N:2]=[CH2:3])=[O:4] (rearrangement): broken N2-H5, C3-O4; formed C1-H5; ΔE -1 kJ/mol; Ea = 201 kJ/mol